Easiest reactions found, calculated (gas phase, no zero-point energy; products apart; closed-shell steps only; from a machine-learned potential)

reaction, barrier, reaction energy (kcal/mol)
CN(C)C=C=C(F)C#N>>CN(C)[C]/C=C(/F)C#N,56.1 ± 0.6,12.8 ± 0.6
CC1C=C(C(F)=S)NC1>>CC1C=C(C#[S+])[N-]C1.F,57.9 ± 2.1,70.9 ± 2.1
CC1C=C(C(F)=S)NC1>>C=[NH+]C(/C=C/C)=C(\F)[S-],62.5 ± 0.6,28.1 ± 0.6
CC1C=C(C(F)=S)NC1>>F/C(S)=C1/NC[C@H]2C[C@@H]12,83.6 ± 0.6,17.0 ± 0.6
C[C@H]1[C@@H](OCS)PON1CCl>>C=S.C[C@H]1[C@@H](O)PON1CCl,46.4 ± 0.8,19.2 ± 0.8